Easiest reactions found, calculated (gas phase, no zero-point energy; reactants and products apart; closed-shell steps only; machine-learned potential, ±0.6 kcal/mol)

{"reactant": "C=C1CNOC(=O)S1", "reactions_kcal_mol": [{"product": "C=C([S-])C=[NH2+].O=C=O", "barrier": 58.3, "reaction_energy": -33.5, "type": "loss of carbon dioxide"}, {"product": "C=C(C=N)SC(=O)O", "barrier": 60.3, "reaction_energy": -35.5}, {"product": "C=C1CN2OC2(O)S1", "barrier": 67.3, "reaction_energy": 15.1}, {"product": "CC12CN1OC(=O)S2", "barrier": 77.3, "reaction_energy": 3.5}]}
{"reactant": "C=C(C)C(N)=O.CC(C)(N)N=N", "reactions_kcal_mol": [{"product": "C/C(CCC(C)(N)N=N)=C(\\N)O", "barrier": 63.4, "reaction_energy": 5.0, "type": "addition"}]}
{"reactant": "C=C(C)C1(S)OC1=O", "reactions_kcal_mol": [{"product": "C=C(C)C(=S)C(=O)O", "barrier": 4.8, "reaction_energy": -27.4}, {"product": "C=C(C)C(=O)S.[C-]#[O+]", "barrier": 24.1, "reaction_energy": -23.0, "type": "retro-[2+1] cycloaddition"}]}